Lowest calculated barriers found (electronic energies, gas phase; relative to separate molecules; ±0.6 kcal/mol)

{
 "reactant": "C#CCC.c1c[nH]cn1",
 "reactions_kcal_mol": [
  {
   "product": "CCC1=C[C@@H]2N=C[C@H]1N2",
   "barrier": 32,
   "reaction_energy": -6,
   "type": "[4+2] cycloaddition"
  },
  {
   "product": "CC=C=CC1CNC=N1",
   "barrier": 44,
   "reaction_energy": -4,
   "type": "addition"
  },
  {
   "product": "CC=C=CC1NC=CN1",
   "barrier": 46,
   "reaction_energy": 10,
   "type": "addition"
  },
  {
   "product": "C=C(CC)C1C=NC=N1",
   "barrier": 49,
   "reaction_energy": -20,
   "type": "addition"
  },
  {
   "product": "C=C(CC)n1ccnc1",
   "barrier": 52,
   "reaction_energy": -35,
   "type": "addition"
  },
  {
   "product": "C=C(CC)C1N=CC=N1",
   "barrier": 57,
   "reaction_energy": -20,
   "type": "addition"
  },
  {
   "product": "CC/C=C/n1ccnc1",
   "barrier": 71,
   "reaction_energy": -34,
   "type": "addition"
  },
  {
   "product": "C#CCCC1N=CCN1",
   "barrier": 72,
   "reaction_energy": 4,
   "type": "addition"
  }
 ]
}

---

{
 "reactant": "CC=C(C)C.S=C=C1C=NC1",
 "reactions_kcal_mol": [
  {
   "product": "C=CC(C)(C)S/C=C1\\C=NC1",
   "barrier": 20,
   "reaction_energy": -23,
   "type": "addition"
  },
  {
   "product": "CC1N2C=C(C2)C(=S)C1(C)C",
   "barrier": 47,
   "reaction_energy": 22,
   "type": "[4+2] cycloaddition"
  }
 ]
}

---

{
 "reactant": "C#CF.c1cc[nH]c1",
 "reactions_kcal_mol": [
  {
   "product": "FC1=C[C@@H]2C=C[C@H]1N2",
   "barrier": 25,
   "reaction_energy": -19,
   "type": "[4+2] cycloaddition"
  },
  {
   "product": "C#C[C@@H]1C=CN[C@@H]1F",
   "barrier": 46,
   "reaction_energy": -23
  },
  {
   "product": "C=C(F)C1C=CN=C1",
   "barrier": 48,
   "reaction_energy": -39,
   "type": "addition"
  },
  {
   "product": "FC#CC1C=CCN1",
   "barrier": 53,
   "reaction_energy": 5,
   "type": "addition"
  },
  {
   "product": "F/C=C/C1C=CN=C1",
   "barrier": 54,
   "reaction_energy": -36,
   "type": "addition"
  }
 ]
}